Computed reactions, easiest found (gas phase, no zero-point energy; products apart; from a machine-learned potential)

**C=C(O)C(C)(NC)OCCO**
1. C=C(O)/C(C)=N/C.OCCO; barrier 53.4 ± 0.8 kcal/mol, ΔE = +5.5 ± 0.8 kcal/mol
2. CNC1(C)OCCCC1(O)O; barrier 92.5 ± 2.2 kcal/mol, ΔE = -30.0 ± 0.8 kcal/mol
3. C=C(O)C(C)(NC)OC.C=O; barrier 106.0 ± 0.8 kcal/mol, ΔE = +21.0 ± 0.8 kcal/mol